Reactions found by calculation (gas phase, electronic energies; reactants and products apart; closed-shell steps only; from a machine-learned potential)

CC(C)=C(O)[CH:2]([CH2:1]C)[CH3:3] → CC(C)=C(O)[CH:2]=[CH2:3].C[CH3:1] (loss of ethane): broken C1–C2, C3–H4; formed C1–H4; reaction energy 21.2 ± 0.4 kcal/mol, barrier 82.1 ± 2.0 kcal/mol

CC[CH:1](C)[C:2](=C(C)C)[OH:3] → CC(C)=[C:2]=[O:3].CC[CH2:1]C (fragmentation): broken C1–C2, O3–H4; formed C1–H4; reaction energy 19.0 ± 0.4 kcal/mol, barrier 92.7 ± 0.4 kcal/mol

N#CC[C:1]1=C[CH2:2]C1.c1c[cH:3][cH:4][nH]1 → N#CC[C@@:1]1([C@H:4]2NC=C[CH2:3]2)C=[CH:2]C1 (addition): broken C2–H5; formed C1–C4, H5–C3; reaction energy -0.5 ± 0.8 kcal/mol, barrier 43.5 ± 0.8 kcal/mol

C1=C(C[C:1]#[N:2])CC1.c1c[nH:4]c[cH:3]1 → C1=C[N:4]=C[CH:3]1[C:1](CC1=CCC1)=[NH:2] (addition): broken N4–H5; formed C1–C3, N2–H5; reaction energy 11.3 ± 0.8 kcal/mol, barrier 47.3 ± 0.8 kcal/mol

N#CC[C:2]1=[CH:1]CC1.c1c[nH:3][cH:4]c1 → N#CC[C@H:2]1CC[C@@H:1]1[C@@H:4]1C=CC=[N:3]1 (addition): broken N3–H5; formed C1–C4, C2–H5; reaction energy -16.0 ± 0.8 kcal/mol, barrier 55.0 ± 0.8 kcal/mol

N#CCC1=[CH:1]CC1.c1c[cH:3][nH][cH:2]1 → N#CCC1=[C:1]([CH:2]2C=C[CH2:3]N2)CC1 (addition): broken C1–H4; formed C1–C2, H4–C3; reaction energy 1.8 ± 0.8 kcal/mol, barrier 57.9 ± 0.8 kcal/mol

C1=C(C[C:1]#[N:2])CC1.c1cc[nH:3]c1 → C1=C(C[C:1](=[NH:2])[n:3]2cccc2)CC1 (addition): broken N3–H4; formed C1–N3, N2–H4; reaction energy -7.0 ± 0.8 kcal/mol, barrier 61.6 ± 0.9 kcal/mol

N#CCC1=CC[CH2:1]1.c1c[cH:3][nH][cH:2]1 → N#CCC1=CC[C@@H:1]1[C@H:3]1C=C[CH2:2]N1 (addition): broken C1–H4; formed C1–C3, H4–C2; reaction energy 2.5 ± 0.8 kcal/mol, barrier 67.3 ± 0.8 kcal/mol

C[Si](C)(C)c1cccn[c:1]1[O:2][C:3](F)(F)[F:4] → C[Si](C)(C)c1cccn[c:1]1[F:4].F[C:3](F)=[O:2] (fragmentation): broken C1–O2, C3–F4; formed C1–F4; reaction energy 9.3 ± 1.1 kcal/mol, barrier 66.3 ± 1.1 kcal/mol

C[Si](C)(c1c[cH:1]cn[c:2]1OC(F)(F)F)[CH3:3] → C[Si]1(C)C2=C[CH2:1]C=N[C:2]2(OC(F)(F)F)[CH2:3]1 (rearrangement): broken C3–H4; formed C1–H4, C2–C3; reaction energy 41.7 ± 1.1 kcal/mol, barrier 108.4 ± 1.1 kcal/mol